Isomers, calculated energies in kcal/mol (electronic energies, gas phase; best shapes found)

CC1=C([SiH3])C(C)CO1 < CC(=O)C([SiH3])=C(C)C < C=C(C)C([SiH3])C(C)=O
0.0, 2.4 ± 0.6, 2.9 ± 0.6

O=S=NC(=O)Br < O=C(Br)[N+](=O)[S-] < O=C(Br)N1OS1
0.0, 46.8 ± 0.5, 67.1 ± 0.5

CBOC(N)C(C)=O < CBO/C(N)=C(\C)O < C=C(O)C(N)OBC < CBO[C@H]1N[C@]1(C)O
0.0, 8.6 ± 0.6, 11.0 ± 0.6, 22.2 ± 0.6

CSC(C)(ON)OCC(C)=N < CSC(C)(ON)ON=C(C)C < C=C(C)NOC(C)(ON)SC
0.0, 22.2 ± 0.8, 35.4 ± 0.8

Nc1cc(=S)c(=O)c1=O < O=C1C(=O)[C@H]2N[C@H]2C1=S < O=C1[C@@H]2[C@@H]3C(=S)[C@@]1(O)N32 < O=CC(=O)C(=S)C1C=N1 < O=C=C(O)C(=S)C1C=N1 < O=C(C(O)=C=S)C1C=N1 < O=C1C(=S)C2NC2=C1O
0.0, 32.5 ± 0.6, 54.0 ± 0.6, 59.2 ± 0.6, 59.7 ± 0.6, 60.2 ± 0.6, 75.9 ± 0.6

NC1=NCC(=O)C=C1Cl < NC1=NCC(O)=C=C1Cl < N=C1NCC(O)=C=C1Cl < C=N/C(N)=C(/Cl)C#CO
0.0, 46.2 ± 0.6, 51.5 ± 0.6, 62.8 ± 0.6

C=CN(C=O)SN < NSC/C=N/C=O < NS/N=C/CC=O < C=CN1SNC1O
0.0, 3.5 ± 0.5, 9.9 ± 0.5, 33.5 ± 0.5

CCC1(C)CS1 < C=C(C)CSC < C=CC(C)SC < CSC1(C)CC1
0.0, 5.2 ± 0.4, 7.0 ± 0.4, 12.4 ± 0.4

O=C=COC(O)=C=CO < C#COC(=C=O)C(O)O < O=C=COC#CC(O)O
0.0, 12.3 ± 0.4, 14.6 ± 0.4

CN1C(=O)CB(CS)P1C < C=NC1CP(C)B(CS)O1 < CP1CNC(=O)CB1CS < C/N=C1/CB(CS)P(C)O1 < C=NC(=O)CB(CS)PC < C=[NH+]C(=O)/C=[B-](\CS)PC
0.0, 1.1 ± 0.7, 4.2 ± 0.7, 17.0 ± 0.7, 31.0 ± 0.7, 47.7 ± 0.7